Calculated reactions (gas phase, no zero-point energy)

CO/C=C\[O-]

| product | barrier (kJ/mol) |
|---|---|
| CC([O-])C=O | 147 ± 8 |
| C#C[O-].CO | 270 ± 1 |
| CO/C=[C-]\O | 294 ± 1 |
| CO/[C-]=C\O | 384 ± 2 |